Computed reactions and their energies (electronic energies, gas phase; products apart; from a machine-learned potential, ±0.7 kcal/mol)

reaction, reaction energy (kcal/mol)
CC[C@]1([C@@H](C=N)CBr)CN1>>C#N.CC/C(=C/CBr)CN,-1
CC[C@]1([C@@H](C=N)CBr)CN1>>CCC1(/C(=C/N)CBr)CN1,-2
CC[C@]1([C@@H](C=N)CBr)CN1>>C#N.CCC1(CCBr)CN1,9